Calculated start, saddle point and product (electronic energies, gas phase; from a machine-learned potential, ±0.8 kcal/mol)

O=C=NCc1ccccc1.[Cl-] → ClCc1ccccc1.N#C[O-] (substitution at carbon)

18
reactant, positions in Å
C 1.40 0.07 -1.06
N 1.75 -1.30 -1.38
C 1.28 -2.25 -1.94
O 0.95 -3.26 -2.45
C 0.33 0.16 -0.00
C -0.65 1.15 -0.13
C -1.63 1.28 0.86
C -1.63 0.43 1.96
C -0.66 -0.56 2.08
C 0.31 -0.69 1.10
H 1.09 0.62 -1.96
H 2.32 0.54 -0.69
H -0.64 1.79 -1.00
H -2.39 2.04 0.75
H -2.39 0.54 2.73
H -0.66 -1.22 2.94
H 1.06 -1.47 1.18
Cl 0.12 2.42 -3.27

18
transition state, 29 kcal/mol above the reactant
C 1.36 0.27 -1.16
N 1.42 -1.80 -1.23
C 0.81 -2.49 -2.00
O 0.22 -3.21 -2.75
C 0.32 0.34 -0.12
C -0.92 0.91 -0.39
C -1.90 0.97 0.59
C -1.65 0.46 1.86
C -0.41 -0.11 2.14
C 0.57 -0.17 1.15
H 1.10 0.29 -2.20
H 2.39 0.19 -0.89
H -1.10 1.33 -1.37
H -2.86 1.42 0.37
H -2.41 0.51 2.63
H -0.21 -0.52 3.12
H 1.52 -0.65 1.35
Cl 1.72 2.55 -1.36

18
product, 12 kcal/mol relative to the reactant
C 0.99 0.47 -1.41
N 2.85 -1.83 -0.09
C 2.57 -2.62 -0.94
O 2.28 -3.42 -1.81
C -0.03 0.54 -0.32
C -1.18 1.33 -0.42
C -2.13 1.31 0.59
C -1.96 0.49 1.70
C -0.82 -0.29 1.80
C 0.15 -0.27 0.80
H 0.64 -0.10 -2.26
H 1.92 0.02 -1.05
H -1.31 1.97 -1.28
H -3.02 1.93 0.50
H -2.71 0.47 2.48
H -0.67 -0.93 2.67
H 1.04 -0.89 0.85
Cl 1.39 2.11 -2.07

Changing bonds at start, saddle and product (Å; atoms numbered as listed): C1–N2 1.45, 2.07, 3.24; C1–Cl18 3.47, 2.32, 1.81